Calculated reactions, lowest barriers found (electronic energies, gas phase; relative to separate molecules; products apart, ions in contact; closed-shell steps only; from a machine-learned potential)

# NN.O=C1C=C(F)C(=O)N1

| product | barrier (eV) | reaction energy (eV) |
|---|---|---|
| NN.O=C1N=C(O)C=C1F | 0.59 ± 0.03 | 0.84 ± 0.03 |
| NNC1(O)NC(=O)C=C1F | 1.30 ± 0.03 | -0.31 ± 0.03 |
| NNC1(F)C=C(O)NC1=O | 2.71 ± 0.03 | -0.30 ± 0.03 |
| N[NH3+].O=C1NC([O-])=C=C1F | 3.10 ± 0.03 | 1.46 ± 0.03 |

* * *

# CC1CSCNC1=N

| product | barrier (eV) | reaction energy (eV) |
|---|---|---|
| CC1CSCN=C1N | 1.81 ± 0.02 | -0.15 ± 0.02 |
| C=NC(=N)C(C)CS | 2.59 ± 0.02 | 0.82 ± 0.03 |
| CC1=C(N)NCSC1 | 2.81 ± 0.02 | 0.18 ± 0.02 |
| CC(C#N)CSCN | 2.84 ± 0.02 | 0.22 ± 0.02 |
| C=C(C)C(=N)NCS | 3.32 ± 0.03 | 0.50 ± 0.03 |
| CC1=C([NH-])[NH2+]CSC1 | 3.56 ± 0.02 | 2.04 ± 0.02 |
| CCCSCNC#N | 4.54 ± 0.02 | 0.59 ± 0.03 |
| CCCSCN=C=N | 4.59 ± 0.02 | 0.75 ± 0.02 |

* * *

# N=C=NCOC(F)(F)F

| product | barrier (eV) | reaction energy (eV) |
|---|---|---|
| C=NC(=N)OC(F)(F)F | 1.98 ± 0.03 | 0.06 ± 0.03 |
| C=NC(=N)F.O=C(F)F | 2.05 ± 0.03 | 0.44 ± 0.03 |
| C=NC#N.OC(F)(F)F | 2.41 ± 0.03 | 0.46 ± 0.03 |
| N=C=NCF.O=C(F)F | 2.56 ± 0.03 | 0.40 ± 0.03 |
| N#CNCOC(F)(F)F | 3.43 ± 0.03 | -0.23 ± 0.03 |

* * *

# N=C(F)C#CS

| product | barrier (eV) | reaction energy (eV) |
|---|---|---|
| N=C(F)C=C=S | 2.02 ± 0.02 | -0.83 ± 0.02 |
| F.N#CC#CS | 2.31 ± 0.02 | 0.05 ± 0.02 |
| N=C=C(F)[C]S | 2.57 ± 0.02 | 1.65 ± 0.02 |

* * *

# C=C/C=C/OC.O=CC1=CC(=O)NC1=O

| product | barrier (eV) | reaction energy (eV) |
|---|---|---|
| CO[C@H]1C=CC[C@]2(C=O)C(=O)NC(=O)[C@H]12 | 0.44 ± 0.05 | -1.83 ± 0.05 |
| CO/C=C/CCOC1=NC(=O)C(C=O)=C1 | 2.44 ± 0.05 | 0.35 ± 0.05 |
| C=C[C@H]1OC2=C[C@](C=O)(C(=O)N2)[C@@H]1OC | 3.12 ± 0.05 | 2.53 ± 0.05 |

* * *

# CC(=O)O.N=C=NCCCl

| product | barrier (eV) | reaction energy (eV) |
|---|---|---|
| CC(=O)O/C(N)=N\CCCl | 0.46 ± 0.03 | -0.73 ± 0.03 |
| CC(O)(O)N(C#N)CCCl | 1.35 ± 0.03 | -0.03 ± 0.03 |
| CC(O)OC(=N)/N=C\CCl | 2.31 ± 0.03 | 0.16 ± 0.03 |

* * *

# C#N.O=C1C=C(C2CCC2)C(=O)N1

| product | barrier (eV) | reaction energy (eV) |
|---|---|---|
| N=COC1=NC(=O)C(C2CCC2)=C1 | 1.47 ± 0.04 | 0.70 ± 0.04 |

* * *

# CC1(C23N=S2N3)CS1

| product | barrier (eV) | reaction energy (eV) |
|---|---|---|
| CC1(C(=N)N=S)CS1 | 1.36 ± 0.09 | 0.50 ± 0.09 |
| C/C(=C/S)C12N=S1N2 | 2.24 ± 0.03 | -0.01 ± 0.02 |
| C=C(CS)C12N=S1N2 | 2.45 ± 0.09 | 0.16 ± 0.02 |

* * *

# CO.O=C1C=C(B(O)O)C(=O)N1

| product | barrier (eV) | reaction energy (eV) |
|---|---|---|
| CO[C@H]1C(=O)NC(=O)[C@@H]1B(O)O | 1.63 ± 0.04 | -0.54 ± 0.04 |
| COC1(O)NC(=O)C=C1B(O)O | 1.69 ± 0.04 | 0.06 ± 0.04 |
| COC(=O)/C=C(/B(O)O)C(N)=O | 2.11 ± 0.04 | -0.47 ± 0.04 |
| C=C(B(O)O)C(=O)NC(=O)OC | 3.16 ± 0.04 | -0.30 ± 0.04 |

* * *

# C=[N+](C)[O-].N#Cc1ccc(CN=C=N)cc1

| product | barrier (eV) | reaction energy (eV) |
|---|---|---|
| CN(CNC#N)OCc1ccc(C#N)cc1 | 2.56 ± 0.05 | -0.84 ± 0.05 |

* * *

# N.O=C1C=C(OC(F)(F)F)C(=O)N1

| product | barrier (eV) | reaction energy (eV) |
|---|---|---|
| NC1(O)NC(=O)C=C1OC(F)(F)F | 1.71 ± 0.04 | -0.08 ± 0.04 |

* * *

# C=CC(=C)C.O=C1C=C(C2CO2)C(=O)N1

| product | barrier (eV) | reaction energy (eV) |
|---|---|---|
| CC1=CC[C@]2([C@@H]3CO3)C(=O)NC(=O)[C@@H]2C1 | 0.65 ± 0.05 | -1.99 ± 0.05 |